[1,3] hydrogen shift: 25 computed examples (gas phase, electronic energies; closed-shell steps only; machine-learned potential)

(reaction energy; kJ/mol)
- C=C=C(NCCCC)SC → C=C=C([N-]CCCC)[SH+]C: +239 ± 3
- O=C([O-])Cc1ccncc1 → [O-]/C(O)=C/c1ccncc1: +27 ± 3
- C#CC(C)(C)C(=C)C(C)=O → C#CC(C)(C)C(=C)C(=C)O: +55 ± 2
- CCC(C)(C)C(C)=O → C=C(O)C(C)(C)CC: +46 ± 1
- O=C([O-])CC1CO1 → [O-]/C(O)=C\C1CO1: +90 ± 1
- O=C([O-])CF → [O-]/C(O)=C\F: +130 ± 1
- CCCC(=O)C(C)CC → CC/C=C(\O)C(C)CC: +49 ± 2
- NC1=C=CC=CC1CCl → N=C1C=CC=CC1CCl: -181 ± 3
- CCC(CC)=NN=S → C/C=C(/CC)NN=S: -23 ± 2
- C[BH2-]/[O+]=C(/F)CCC(C)=O → CBOC(F)CCC(C)=O: -156 ± 3
- C=C1OC(C)N=C1N → C=C1OC(C)NC1=N: +34 ± 2
- C/C(NO)=C(\C)C(=O)NN → C/C(NO)=C(C)/C(O)=N\N: +54 ± 3
- CC=C=C(C)N(N)CC → C=C(/[C-]=C\C)[NH+](N)CC: +220 ± 3
- C=C1C=C(O)NC1 → C=C1CNC(=O)C1: -83 ± 2
- CC[SiH2]C(N)S → CC[SiH2]C([NH3+])[S-]: +87 ± 2
- CP(C)CC(=O)[O-] → CP(C)/C=C(/[O-])O: +69 ± 2
- O=C([O-])Cc1ccco1 → [O-]/C(O)=C\c1ccco1: +43 ± 2
- CCC(=S)C(C)Br → C/C=C(/S)C(C)Br: +9 ± 2
- C=C(O)[C@H](/C=C\O)[C@H](C)CO → C=C(O)[C@H](CC=O)[C@H](C)CO: -15 ± 2
- CC1(O)C(=S)C=C(Cl)/C1=N/N → CC1(O)C(S)=C=C(Cl)/C1=N/N: +260 ± 3
- CN[Si]1(C)C(C)=C=C1O → CN[Si]1(C)C(=O)C=C1C: -237 ± 3
- C/C(OP)=C(\C#N)N(C)C → CC(O[PH-])C(C#N)=[N+](C)C: +148 ± 9
- CCC1=CC1C(=O)F → CCC1=CC/1=C(/O)F: +155 ± 2
- O=C1CSBC(Cl)N1 → OC1=CSBC(Cl)N1: +69 ± 2
- CC(C)=NP(N)O → C=C(C)NP(N)O: +14 ± 2